Calculated barriers (gas phase, electronic energies; relative to separate molecules; closed-shell steps only)

Reactant: C/C(=C/F)[SiH](C)C
Product: C#CC.C[SiH](C)F
Barrier: 45.2 ± 0.5 kcal/mol


Reactant: CC1(Br)CC1=O.OC(CF)CF
Product: C[C@@](Br)(C[C@@H](O)CF)C(=O)CF
Barrier: 62.5 ± 0.9 kcal/mol


Reactant: N=C=C1CCSB1O
Product: N=C=CCCSB=O
Barrier: 62.3 ± 0.6 kcal/mol

Reactant: N=C=C1CCSB1O
Product: N#CC1CCSB1O
Barrier: 64.0 ± 0.6 kcal/mol

Reactant: N=C=C1CCSB1O
Product: N=CC1=CCSB1O
Barrier: 79.2 ± 0.6 kcal/mol

Reactant: N=C=C1CCSB1O
Product: C=CC(=C=N)B(O)S
Barrier: 79.5 ± 0.6 kcal/mol

Reactant: N=C=C1CCSB1O
Product: N=C=C(BO)CC=S
Barrier: 80.9 ± 0.6 kcal/mol

Reactant: N=C=C1CCSB1O
Product: C=C(C#N)B(O)SC
Barrier: 92.6 ± 0.6 kcal/mol


Reactant: C=C/C(P)=C/O.SC12CN1CN2
Product: C=C[C@@H](P)[C@H](O)S[C@]12CN1CN2
Barrier: 46.7 ± 0.8 kcal/mol

Reactant: C=C/C(P)=C/O.SC12CN1CN2
Product: C/C=C(/P)[C@@H](O)[C@@H]1N[C@@]2(S)CN12
Barrier: 53.3 ± 0.8 kcal/mol

Reactant: C=C/C(P)=C/O.SC12CN1CN2
Product: C/C=C(/P)[C@@H](O)[C@H]1N2CN[C@@]12S
Barrier: 53.9 ± 0.9 kcal/mol


Reactant: CCC(=C=O)C(C)SCC=N
Product: C/C=C(/C=O)CC.N=CC=S
Barrier: 46.5 ± 0.8 kcal/mol

Reactant: CCC(=C=O)C(C)SCC=N
Product: CC[C@@H]1C(=O)C[C@@H]1SCC=N
Barrier: 75.0 ± 0.8 kcal/mol


Reactant: C=C(N=N)N(C)O
Product: C=C(N=[NH2+])N(C)[O-]
Barrier: 26.0 ± 0.5 kcal/mol

Reactant: C=C(N=N)N(C)O
Product: C=C=NC.N#N.O
Barrier: 37.1 ± 0.5 kcal/mol

Reactant: C=C(N=N)N(C)O
Product: C=C=[NH+]C.N#N.[OH-]
Barrier: 37.1 ± 0.5 kcal/mol

Reactant: C=C(N=N)N(C)O
Product: C=C([N-]N)[N+](=C)O
Barrier: 49.8 ± 2.1 kcal/mol

Reactant: C=C(N=N)N(C)O
Product: C=NC(=C)N=N.O
Barrier: 60.5 ± 0.5 kcal/mol


Reactant: CC(PO)C(O)=S
Product: CC(PO)C(=O)S
Barrier: 29.0 ± 0.5 kcal/mol

Reactant: CC(PO)C(O)=S
Product: C[C@@H]1P(O)[C@]1(O)S
Barrier: 47.9 ± 0.5 kcal/mol

Reactant: CC(PO)C(O)=S
Product: C/C(PO)=C(\O)S
Barrier: 59.0 ± 0.5 kcal/mol

Reactant: CC(PO)C(O)=S
Product: CC=C=S.OPO
Barrier: 68.4 ± 0.5 kcal/mol

Reactant: CC(PO)C(O)=S
Product: CC/C(O)=[S+]\P[O-]
Barrier: 72.8 ± 0.5 kcal/mol

Reactant: CC(PO)C(O)=S
Product: CCPO.O=C=S
Barrier: 77.1 ± 0.5 kcal/mol


Reactant: C[BH2-]C(C=[N+](C)C)C(N)=O
Product: C[BH2-]C(C=[N+](C)C)C(=N)O
Barrier: 46.4 ± 0.7 kcal/mol

Reactant: C[BH2-]C(C=[N+](C)C)C(N)=O
Product: B[C@@H]1C(=N)O[C@H]1N(C)C.C
Barrier: 55.3 ± 0.7 kcal/mol